Partners for C=CB(O)O: lowest computed barriers found (gas phase, electronic energies; reactants and products apart; ±0.6 kcal/mol)

methylborane: CBCCB(O)O, barrier -2 kcal/mol, ΔE -30 kcal/mol
boron trifluoride: C=CB(O)F.OB(F)F, barrier 10 kcal/mol, ΔE 6 kcal/mol
dimethylamine: CC(B(O)O)N(C)C, barrier 51 kcal/mol, ΔE -21 kcal/mol
phosphine: CC(P)B(O)O, barrier 45 kcal/mol, ΔE -23 kcal/mol
pyridine: OB(O)[C@@H]1C[C@H]2C=C[C@@H]1C=N2, barrier 30 kcal/mol, ΔE -3 kcal/mol
1-methoxybutadiene: CO[C@@H]1C=CCC[C@@H]1B(O)O, barrier 22 kcal/mol, ΔE -41 kcal/mol